Calculated reactions, lowest barriers found (gas phase, electronic energies; products apart; closed-shell steps only)

Start: CS(=O)C1C(=O)NC1CN
  CS(=O)C1C(O)=NC1CN   activation energy 178 ± 3 kJ/mol; energy change 68 ± 3 kJ/mol
  C[S+]1C=C([O-])NC(CN)O1   activation energy 215 ± 3 kJ/mol; energy change 67 ± 3 kJ/mol  ([1,3] shift of a group)
  C[S+](O)/C=C([O-])\N=C\CN   activation energy 283 ± 3 kJ/mol; energy change 89 ± 3 kJ/mol
  [CH2-][S+]1OC2(O)NC(CN)C12   activation energy 306 ± 3 kJ/mol; energy change 188 ± 3 kJ/mol
  CS(=O)C=C=O.N=CCN   activation energy 307 ± 3 kJ/mol; energy change 159 ± 3 kJ/mol  (retro-[2+2] cycloaddition)


Start: NN[C@H]1[C@@H]2CCO[C@@]1(O)C2
  N[NH2+][CH-]C1CCOC(=O)C1   activation energy 156 ± 3 kJ/mol; energy change 131 ± 3 kJ/mol
  C[C@H]1CCOC(=O)[C@H]1NN   activation energy 279 ± 3 kJ/mol; energy change -125 ± 3 kJ/mol
  NNCC1CCOC(=O)C1   activation energy 288 ± 3 kJ/mol; energy change -110 ± 3 kJ/mol
  N.N=C1[C@@H]2CCO[C@@]1(O)C2   activation energy 304 ± 3 kJ/mol; energy change -46 ± 3 kJ/mol  (loss of ammonia)


Start: O=C1CC=C(F)C1O
  O=C1C(F)=CCC1O   activation energy 205 ± 2 kJ/mol; energy change -13 ± 2 kJ/mol
  O=C1C=C(F)C(O)C1   activation energy 276 ± 2 kJ/mol; energy change -31 ± 2 kJ/mol  ([1,3] shift of a group)
  O.O=C1C=CC(F)=C1   activation energy 296 ± 2 kJ/mol; energy change 49 ± 2 kJ/mol  (loss of water)
  O=C/C(F)=C\C[C]O   activation energy 296 ± 2 kJ/mol; energy change 263 ± 2 kJ/mol
  OC1=CC=C(F)C1O   activation energy 327 ± 2 kJ/mol; energy change 56 ± 2 kJ/mol  ([1,3] hydrogen shift)
  OC1=C(O)C(F)=CC1   activation energy 341 ± 2 kJ/mol; energy change 25 ± 2 kJ/mol  ([1,3] hydrogen shift)
  O=CC(=O)C/C=C/F   activation energy 395 ± 2 kJ/mol; energy change 50 ± 2 kJ/mol


Start: CC(N)C/C(Cl)=C/SS
  C=C(Cl)CSS.CC=N   activation energy 217 ± 3 kJ/mol; energy change 95 ± 3 kJ/mol
  C=C(Cl)CSS.C=CN   activation energy 250 ± 3 kJ/mol; energy change 107 ± 3 kJ/mol
  C[C@H](N)C[C@@H](Cl)C=S=S   activation energy 273 ± 3 kJ/mol; energy change 36 ± 3 kJ/mol  ([1,4] hydrogen shift)
  C/C=C/C(Cl)=C/SS.N   activation energy 282 ± 3 kJ/mol; energy change 55 ± 3 kJ/mol  (loss of ammonia)
  C=CC/C(Cl)=C/SS.N   activation energy 314 ± 3 kJ/mol; energy change 80 ± 3 kJ/mol  (loss of ammonia)
  CC(N)CC(Cl)=C=S.S   activation energy 337 ± 3 kJ/mol; energy change 125 ± 3 kJ/mol  (loss of hydrogen sulfide)


Start: BOC(NC)ON
  BO.C/N=C\ON   activation energy 157 ± 2 kJ/mol; energy change 73 ± 2 kJ/mol
  BO.C/N=C/ON   activation energy 184 ± 2 kJ/mol; energy change 42 ± 2 kJ/mol
  NOC1NCBO1.[H][H]   activation energy 199 ± 2 kJ/mol; energy change 38 ± 2 kJ/mol  (loss of hydrogen)
  BO/C=N\C.NO   activation energy 228 ± 2 kJ/mol; energy change 80 ± 2 kJ/mol
  BO/C=N/C.NO   activation energy 268 ± 2 kJ/mol; energy change 86 ± 2 kJ/mol


Start: CPNC1(N)NN(C)CC1=O
  CPNC1=[NH+]N(C)CC1(N)[O-]   activation energy 146 ± 3 kJ/mol; energy change 93 ± 3 kJ/mol  ([1,2] shift of a group)
  C[PH]#[N+]/C(N)=C(/[O-])CN(C)N   activation energy 209 ± 3 kJ/mol; energy change -5 ± 3 kJ/mol
  C[PH]#[N+]C1=C([O-])CN(C)N1.N   activation energy 220 ± 3 kJ/mol; energy change 47 ± 3 kJ/mol  (loss of ammonia)
  CPNC1=NN(C)CC1=O.N   activation energy 221 ± 3 kJ/mol; energy change -21 ± 3 kJ/mol  (loss of ammonia)
  CN1CC(=O)C(N)=N1.CPN   activation energy 222 ± 3 kJ/mol; energy change -4 ± 3 kJ/mol
  CP[NH2+]C1(N)[N-]N(C)CC1=O   activation energy 246 ± 3 kJ/mol; energy change 198 ± 3 kJ/mol  ([1,3] hydrogen shift)


Start: C/C=C1/BNCCN1
  C/C=C1/BN[CH-]C[NH2+]1   activation energy 306 ± 2 kJ/mol; energy change 278 ± 2 kJ/mol  (hydrogen shift)
  CCC1=[BH-]NCC=[NH+]1   activation energy 366 ± 2 kJ/mol; energy change 101 ± 2 kJ/mol  ([1,4] hydrogen shift)
  B=NCCN/C=C\C   activation energy 367 ± 2 kJ/mol; energy change 143 ± 2 kJ/mol
  C=CN/C(BN)=C\C   activation energy 418 ± 2 kJ/mol; energy change 46 ± 2 kJ/mol


Start: CC(Cl)=C=C(C)C(O)O
  CC#CC(C)Cl.O=CO   activation energy 165 ± 3 kJ/mol; energy change 5 ± 3 kJ/mol  (loss of formic acid)
  CC(Cl)=C=C(C)C=O.O   activation energy 195 ± 3 kJ/mol; energy change 25 ± 3 kJ/mol  (loss of water)
  C=C(C#CC)C(O)O.Cl   activation energy 200 ± 3 kJ/mol; energy change 67 ± 3 kJ/mol  (loss of hydrogen chloride)
  C/C(Cl)=C\C(C)(O)C=O   activation energy 220 ± 3 kJ/mol; energy change -66 ± 3 kJ/mol
  CC1=C([C@](C)(O)Cl)[C@H]1O   activation energy 272 ± 3 kJ/mol; energy change 65 ± 3 kJ/mol
  CC=C=C(C)Cl.O=CO   activation energy 310 ± 3 kJ/mol; energy change 8 ± 3 kJ/mol  (loss of formic acid)


Start: CC/C(N)=C\P(C)SS
  CCC1(N)CP(C)SS1   activation energy 111 ± 3 kJ/mol; energy change -45 ± 3 kJ/mol
  C.C/C=C(N)/C=P/SS   activation energy 305 ± 3 kJ/mol; energy change 105 ± 3 kJ/mol  (loss of methane)


Start: O=C1NCC1Br
  C=[NH+]/C([O-])=C/Br   activation energy 211 ± 2 kJ/mol; energy change 146 ± 2 kJ/mol  (ring opening)
  C=CBr.N=C=O   activation energy 231 ± 2 kJ/mol; energy change 36 ± 2 kJ/mol  (retro-[2+2] cycloaddition)
  OC1=NCC1Br   activation energy 269 ± 2 kJ/mol; energy change 62 ± 2 kJ/mol  ([1,3] hydrogen shift)
  C=N.O=C=CBr   activation energy 277 ± 2 kJ/mol; energy change 181 ± 2 kJ/mol  (retro-[2+2] cycloaddition)
  Br.O=C1C2CN12   activation energy 293 ± 2 kJ/mol; energy change 230 ± 2 kJ/mol  (loss of hydrogen bromide)
  NCC(Br)=C=O   activation energy 339 ± 2 kJ/mol; energy change 77 ± 2 kJ/mol
  OC1=C(Br)CN1   activation energy 370 ± 2 kJ/mol; energy change 126 ± 2 kJ/mol  ([1,3] hydrogen shift)
  O=C=NCCBr   activation energy 406 ± 2 kJ/mol; energy change -45 ± 2 kJ/mol


Start: O=C1NCC1Cl
  C=[NH+]/C([O-])=C/Cl   activation energy 207 ± 2 kJ/mol; energy change 144 ± 2 kJ/mol  (ring opening)
  C=CCl.N=C=O   activation energy 230 ± 2 kJ/mol; energy change 32 ± 2 kJ/mol  (retro-[2+2] cycloaddition)
  C=[NH+]/C([O-])=C\Cl   activation energy 248 ± 9 kJ/mol; energy change 183 ± 2 kJ/mol  (ring opening)
  OC1=NCC1Cl   activation energy 269 ± 2 kJ/mol; energy change 62 ± 2 kJ/mol  ([1,3] hydrogen shift)
  C=N.O=C=CCl   activation energy 276 ± 2 kJ/mol; energy change 187 ± 2 kJ/mol  (retro-[2+2] cycloaddition)
  O=C(Cl)C1CN1   activation energy 297 ± 2 kJ/mol; energy change 51 ± 2 kJ/mol
  Cl.O=C1C=CN1   activation energy 330 ± 2 kJ/mol; energy change 129 ± 2 kJ/mol  (loss of hydrogen chloride)
  NCC(Cl)=C=O   activation energy 339 ± 2 kJ/mol; energy change 81 ± 2 kJ/mol
  OC1=C(Cl)CN1   activation energy 374 ± 2 kJ/mol; energy change 125 ± 2 kJ/mol  ([1,3] hydrogen shift)
  O=CN1CC1Cl   activation energy 404 ± 2 kJ/mol; energy change 84 ± 2 kJ/mol


Start: PN1[SiH2]CCS1
  CC[SiH2][N+](=P)[S-]   activation energy 250 ± 2 kJ/mol; energy change 63 ± 2 kJ/mol
  P=N[SiH2]CCS   activation energy 260 ± 2 kJ/mol; energy change 38 ± 2 kJ/mol
  [SiH3]CCSN=P   activation energy 260 ± 2 kJ/mol; energy change 137 ± 2 kJ/mol
  C=C.PN1[SiH2]S1   activation energy 271 ± 2 kJ/mol; energy change 178 ± 2 kJ/mol  (loss of ethylene)
  PN[SiH2]CC=S   activation energy 306 ± 2 kJ/mol; energy change 3 ± 2 kJ/mol